[R]NC(=O)Nc1ccco1: computed barriers against R (gas phase, electronic energies; lowest routes found)

R = 4-(trifluoromethyl)phenyl: O=C(Nc1ccc(C(F)(F)F)cc1)Nc1ccco1 → Nc1ccco1.O=C=Nc1ccc(C(F)(F)F)cc1

barrier, eV
O=C(Nc1ccc(C(F)(F)F)cc1)Nc1ccco1 → Nc1ccco1.O=C=Nc1ccc(C(F)(F)F)cc1: 2.07 ± 0.06
C=CNC(=O)Nc1ccco1 → C=CN=C=O.Nc1ccco1: 2.20 ± 0.03
N#CNC(=O)Nc1ccco1 → N#CN=C=O.Nc1ccco1: 2.28 ± 0.03
CNC(=O)Nc1ccco1 → CN=C=O.Nc1ccco1: 2.30 ± 0.03
NC(=O)Nc1ccco1 → N=C=O.Nc1ccco1: 2.30 ± 0.03